Isomers by computed energy, kcal/mol (gas phase, electronic energies; best shapes found; machine-learned potential)

C=Cc1nnsn1  0.0
C1=C2N=NSN2C1  58.0 ± 0.5
C1=CN2SNN=C12  70.6 ± 0.5
[CH-]1CC2=[N+]1SN=N2  71.9 ± 0.5
C1=CCN=[S+][N-]N=1  72.2 ± 0.5
S=N/N=C1/C2CN12  92.0 ± 0.5

O=CC[N+](=O)[O-]  0.0
O=CCON=O  0.9 ± 0.4
O=NOC1CO1  18.1 ± 0.4
O=[N+]([O-])C1CO1  20.6 ± 0.4
[O-][N+]1=COCO1  22.4 ± 0.4
[O-]/[N+](O)=C1/CO1  53.6 ± 0.4

O=C1CC(PCl)OC1=O  0.0
O=C(O)C(=O)C/P=C/Cl  15.6 ± 0.6
O=C1O[C@H](Cl)P2C[C@]12O  16.7 ± 0.6
O=C1CPC(Cl)OC1=O  18.2 ± 0.6
O=CC(=O)CPC(=O)Cl  20.5 ± 0.6
C=PC(Cl)OC(=O)C=O  38.3 ± 0.6

CN/N=C(\C)N  0.0
CNNC(C)=N  0.2 ± 0.4
C=C([NH3+])[N-]NC  52.8 ± 0.4

O=CCC(F)(F)F  0.0
CC(=O)C(F)(F)F  0.2 ± 0.5
FC1COC1(F)F  21.5 ± 0.5
FC(F)(F)C1CO1  23.7 ± 0.5
FC1OCC1(F)F  26.8 ± 0.5
FC(F)(F)[C-]1C[OH+]1  88.4 ± 0.5

CCC1=C(C=S)C(=O)CC1  0.0
CCC1=C=CSC(=O)CC1  26.1 ± 0.7
C/C=C1/CCC2(O)SC=C12  29.0 ± 0.7
CC/C(=C\C=S)CC=C=O  29.5 ± 0.7
C#CC1(CC)CCC(=S)O1  30.6 ± 0.7
C#C/C(=C\CC(=O)S)CC  33.2 ± 0.7

BCSC(CCC)C(=O)PO  0.0
BCSC(CCC)P(O)C=O  3.6 ± 0.8
BCSC(CCC)/C(O)=P\O  13.6 ± 0.8
CCC[C@H]1SC[BH2-][OH+][C@]12OP2  13.8 ± 0.8

CC[C@]1(C)[C@H](C)OCN1C  0.0
CCC1(C)CCOCN1C  1.2 ± 0.7
CC[C@]1(C)[C@@H](C)[C@@H](O)N1C  3.0 ± 0.7
C=CC(C)(CC)N(C)CO  13.3 ± 0.7

C=NC(C)(CCO)OC  0.0
CCN1OCCC1(C)O  11.5 ± 0.6
COC1(C)CCON1C  25.6 ± 0.6
C=CC(C)(OC)N(C)O  38.5 ± 0.6

O=C1C=C(O)CC1  0.0
O=C1CCC(=O)C1  0.1 ± 0.3
CCC(=O)C=C=O  13.0 ± 0.3
OC1=CCC(O)=C1  18.2 ± 0.3
C=C(O)CC=C=O  31.2 ± 0.3
OC1=C=C(O)CC1  48.4 ± 0.3